Isomers, calculated energies in kcal/mol (gas phase, electronic energies; best shapes found; from a machine-learned potential, ±0.6 kcal/mol)

C[C@@]1(F)CCN[C@H]1F  0.0
FC[C@@H]1CCN[C@H]1F  4.3
F/C=N\CCCCF  17.4
F/C=N/CCCCF  18.0
N=CC(CF)CCF  19.0
C=N[C@@H](F)[C@@H](C)CF  19.0
FC[C-]1CC[NH2+]C1F  70.7
FC[C@@H]1[CH-]C[NH2+][C@H]1F  80.6

CC1=COP(C)C1  0.0
CP1CC1(C)C=O  17.5
CC1=COCP1C  18.2
C=PC/C(C)=C/O  34.9

CC(C)(Cl)C=O  0.0
C=C(C)C(O)Cl  9.3
C[C@@]1(Cl)C[C@H]1O  20.5

CCC(C)(C(C)=O)C(=O)Cl  0.0
CC/C(C(C)=O)=C(\Cl)OC  26.6
C=C(O)/C(CC)=C(/Cl)OC  37.2